Easiest reactions found, calculated (gas phase, no zero-point energy; reactants and products apart; closed-shell steps only)

CCC/C=C(/C)[SiH2]CO
1. CCC/C=C(/C)[SiH]1CO1.[H][H]; activation energy 271 ± 3 kJ/mol; ΔE 80 ± 3 kJ/mol  (loss of hydrogen)

CCSCCO.SCC1CCC1
1. CCSC[C@@H](O)CC[C@@H](C)CS; activation energy 344 ± 9 kJ/mol; ΔE -125 ± 4 kJ/mol
2. CCSCCC(S)C1CCC1.O; activation energy 402 ± 9 kJ/mol; ΔE -51 ± 4 kJ/mol

C[C@@H](O)C[C@@H](N)BCN
1. C[C@@H](O)[C@@H]([BH2-]CN)C=[NH2+]; activation energy 119 ± 3 kJ/mol; ΔE 37 ± 3 kJ/mol
2. C=CCC(N)BCN.O; activation energy 288 ± 3 kJ/mol; ΔE 66 ± 3 kJ/mol  (loss of water)

C#CC(=C)CC.N#CC1(N)C=N1
1. CCC1=C=C[C@@H]2N(C1)[C@@]2(N)C#N; activation energy 94 ± 4 kJ/mol; ΔE -93 ± 4 kJ/mol  ([4+2] cycloaddition)
2. CCC1=C=CN=C(C2(N)C=N2)C1; activation energy 149 ± 4 kJ/mol; ΔE -9 ± 4 kJ/mol  ([4+2] cycloaddition)

CPC(=C=O)C1(C)C=CN1
1. CPC1=C(C)C(C=N)C1=O; activation energy 84 ± 3 kJ/mol; ΔE -82 ± 3 kJ/mol  ([2,6] sigmatropic shift)
2. CPc1c(C)cc[nH]c1=O; activation energy 135 ± 3 kJ/mol; ΔE -275 ± 3 kJ/mol  ([1,3] shift of a group)
3. CP1C(=C=O)[C@@]2(C)NC[C@@H]12; activation energy 221 ± 9 kJ/mol; ΔE -32 ± 3 kJ/mol
4. CPC#COC1C=C(C)N1; activation energy 223 ± 3 kJ/mol; ΔE 144 ± 3 kJ/mol  ([3,3] sigmatropic shift)
5. CP[C@@]1(C=O)[C@@H]2C=N[C@@]21C; activation energy 235 ± 3 kJ/mol; ΔE 62 ± 3 kJ/mol
6. CC1=CC=N1.CPC#CO; activation energy 296 ± 3 kJ/mol; ΔE 331 ± 3 kJ/mol

CC1=N[C@@H](C)[C@@H](C)C1
1. C=CC(C)CC(C)=N; activation energy 296 ± 2 kJ/mol; ΔE 78 ± 2 kJ/mol
2. C.CC1=CC(C)C=N1; activation energy 329 ± 2 kJ/mol; ΔE 86 ± 2 kJ/mol  (loss of methane)
3. C=C(C)/N=C(/C)CC; activation energy 434 ± 2 kJ/mol; ΔE 76 ± 2 kJ/mol
4. C=C=NC(C)C(C)C; activation energy 436 ± 3 kJ/mol; ΔE 121 ± 2 kJ/mol

NC1C/C1=N\O
1. C=C(C=[NH2+])[N-]O; activation energy 93 ± 9 kJ/mol; ΔE 40 ± 9 kJ/mol  (ring opening)

C=NO[C@@]1(CC)N[C@H]1Cl
1. C=NOC(Cl)(C=N)CC; activation energy 156 ± 3 kJ/mol; ΔE -65 ± 3 kJ/mol
2. C=NOC1(CC)C=N1.Cl; activation energy 213 ± 3 kJ/mol; ΔE 91 ± 3 kJ/mol  (loss of hydrogen chloride)
3. CCC1=NC1Cl.CN=O; activation energy 245 ± 3 kJ/mol; ΔE 131 ± 3 kJ/mol
4. C=NO.CCC1=NC1Cl; activation energy 267 ± 3 kJ/mol; ΔE 77 ± 3 kJ/mol
5. CCC(=N)C(Cl)CN=O; activation energy 287 ± 9 kJ/mol; ΔE -37 ± 3 kJ/mol

CC1=CC[C@@H](O)[C@]1(F)OCCl
1. CC1=C(F)C(O)CC1.O=CCl; activation energy 204 ± 3 kJ/mol; ΔE 43 ± 3 kJ/mol

CC[C@@H](C)C#C[C@H](O)CN
1. C=C.CC=C=CC(O)CN; activation energy 251 ± 3 kJ/mol; ΔE 115 ± 3 kJ/mol  (loss of ethylene)
2. CCC(C)C#C/C=C/N.O; activation energy 313 ± 3 kJ/mol; ΔE 26 ± 3 kJ/mol  (loss of water)
3. C#CC(C)CC.NCC=O; activation energy 359 ± 3 kJ/mol; ΔE 74 ± 3 kJ/mol

C/C=C1\CN1.O=C1CONO1
1. C[C@@H](C1=NC1)[C@@]1(O)CONO1; activation energy 107 ± 3 kJ/mol; ΔE -60 ± 3 kJ/mol  (addition)

CC/C(Br)=C/C(O)C(C)=O
1. C=C=O.CCC(Br)/C=C/O; activation energy 298 ± 3 kJ/mol; ΔE 117 ± 3 kJ/mol  (loss of ketene)
2. CC/C(Br)=C/C(O)=C(/C)O; activation energy 312 ± 3 kJ/mol; ΔE 42 ± 3 kJ/mol  ([1,3] hydrogen shift)
3. CC[C@@H](Br)[C@H]1O[C@@H]1C(C)=O; activation energy 345 ± 3 kJ/mol; ΔE 52 ± 3 kJ/mol
4. C/C=C(Br)/C=C\C(C)=O.O; activation energy 382 ± 3 kJ/mol; ΔE 67 ± 3 kJ/mol  (loss of water)
5. CC(=O)C(O)CC1(Br)CC1; activation energy 399 ± 9 kJ/mol; ΔE 37 ± 3 kJ/mol
6. C=C(Br)CC.CC(=O)C=O; activation energy 403 ± 3 kJ/mol; ΔE 91 ± 3 kJ/mol
7. CC/C(Br)=C/C=O.CC=O; activation energy 418 ± 3 kJ/mol; ΔE 85 ± 3 kJ/mol  (loss of acetaldehyde)